Isomers, calculated energies in kJ/mol (gas phase, electronic energies; best shapes found; from a machine-learned potential, ±3 kJ/mol)

CCC(=P)/C=C(/Cl)C(=O)O  0
CCC(P)=C=C(Cl)C(=O)O  43
CCC1=[PH]=C1C(Cl)=C(O)O  103
CCC#C/C(Cl)=C(/O)OP  126

C[C@@]12C[C@@H]1/C2=[N+](/N)[S-]  0
C=C1C(C)=C1N(N)S  17
CC1=CC=C1N(N)S  55
CC12CC1=C2N(N)S  94